CN(C)C1=CC(=O)NC1=O with 6 partners: lowest calculated barriers found (gas phase, electronic energies; relative to separate molecules; ±0.9 kcal/mol)

- diazomethane → CN(C)[C@@]12N=NC[C@@H]1C(=O)NC2=O (barrier 14.7 kcal/mol, reaction energy -26.8 kcal/mol)
- cyclopentadiene → CN(C)C1(C2C=CC=C2)CC(=O)NC1=O (barrier 26.2 kcal/mol, reaction energy -15.4 kcal/mol)
- pyridine → CN(C)[C@@]12C(=O)NC(=O)[C@@H]1[C@@H]1C=C[C@H]2C=N1 (barrier 29.5 kcal/mol, reaction energy 2.1 kcal/mol)
- hydrogen bromide → CN(C)C1(Br)CC(=O)NC1=O (barrier 5.7 kcal/mol, reaction energy -14.7 kcal/mol)
- formic acid → CN(C)C1(OC=O)CC(=O)NC1=O (barrier 18.9 kcal/mol, reaction energy -6.5 kcal/mol)
- hydrogen cyanide → CN(C)C1=CC(OC=N)=NC1=O (barrier 32.4 kcal/mol, reaction energy 14.4 kcal/mol)